Isomers by computed energy, eV (gas phase, no zero-point energy; best shapes found)

isomer,energy
C[C@@H]1NS[C@@H](C)[C@H](C)S1,0.00
C/C=N/S[C@@H](C)[C@H](C)S,0.60 ± 0.03
C/C=N\S[C@@H](C)[C@H](C)S,0.67 ± 0.03
C/C=C(\C)SNC(C)S,0.84 ± 0.03
C=CS[C@@H](C)[C@H](C)SN,0.89 ± 0.03

isomer,energy
C=C/C(CC)=C(/C)C=O,0.00
CCC1=CCC1(C)C=O,0.33 ± 0.02
CC=C=CCC(C)C=O,0.70 ± 0.02
CC[C@@]12C=C[C@]1(C)CO2,1.27 ± 0.02
C/C=C1/[C@@H]2C[C@@]1(C)[C@@H]2O,1.50 ± 0.02
CC[C@@]12C=C[C@]1(C)[C@@H]2O,1.65 ± 0.02

isomer,energy
C=C/C=C(Cl)\C(N)=C1\C=CC1,0.00
C#CC/C(Cl)=C(N)\C=C\C=C,0.13 ± 0.03
C#CC/C(Cl)=C(N)\C=C/C=C,0.24 ± 0.03
C#CC[C@@]1(Cl)C(=N)[C@@H]2CC[C@@H]21,0.62 ± 0.03
C#CC[C@@H](Cl)C(=N)[C@H]1C=CC1,0.71 ± 0.03
C#CC/C(Cl)=C(/N)C1C=CC1,0.75 ± 0.03

isomer,energy
NC1NCOC=C1S,0.00
NC1NCOCC1=S,0.19 ± 0.02
C=N[C@@H](N)[C@H](S)C=O,0.36 ± 0.03

isomer,energy
CCC1=C(C)C=C(C)C1,0.00
C=C=C/C(C)=C(\C)CC,1.47 ± 0.02
C=C=CC(C)C(=C)CC,1.65 ± 0.02
C=C(CC)C1(C)C=C1C,2.29 ± 0.02

isomer,energy
C=C(N)BC,0.00
CBC(C)=N,0.10 ± 0.02
C=[BH-]C(C)=[NH2+],0.58 ± 0.02
C[BH2-]CC#[NH+],1.43 ± 0.02